Loss of methane, calculated barrier and reaction energy (electronic energies, gas phase; products apart, ions in contact; closed-shell steps only)

(barrier, reaction energy; kcal/mol)
- CS/C=C\CCCl → C.S=C/C=C\CCl: 72.2 ± 0.5, +17.2 ± 0.5
- CC1=C(C#N)C1(C)C → C.C=C1C(C)=C1C#N: 92.4 ± 0.6, +27.2 ± 0.6
- CN[C@@H](C)C[C@H](C)C(C)=S → C.C/N=C/CC(C)C(C)=S: 84.9 ± 2.1, +13.9 ± 0.7
- CNC[SiH](C)F → C.CN1C[SiH]1F: 78.8 ± 0.5, +29.8 ± 0.4
- C[N+](C)=C[C@@H]([C@@H]1CO1)[N+](=O)[O-] → C.C/N=C/C(C1=[O+]C1)[N+](=O)[O-]: 87.2 ± 0.8, +55.0 ± 0.8
- CS/C(=C\C1CO1)C1CC1 → C.S=C(/C=C1\CO1)C1CC1: 72.9 ± 0.7, +16.3 ± 0.7